Calculated reaction path (gas phase, electronic energies; ±1.1 kcal/mol)

C/C(Cc1ccccc1)=[O+]\[B-](F)(F)F → CC(/C=C1/C=CC=CC1)=[O+]\[B-](F)(F)F

Start (Å)
C 0.782 -0.592 -1.199
C 1.484 -1.380 -2.251
O 1.165 0.516 -0.824
C -0.445 -1.187 -0.572
C -1.018 -0.409 0.575
C -1.779 0.735 0.340
C -2.287 1.470 1.401
C -2.040 1.067 2.711
C -1.283 -0.073 2.951
C -0.774 -0.807 1.886
H 2.447 -1.695 -1.849
H 1.693 -0.746 -3.108
H 0.902 -2.250 -2.540
H -0.186 -2.208 -0.278
H -1.168 -1.296 -1.387
H -1.967 1.056 -0.676
H -2.872 2.358 1.208
H -2.434 1.640 3.537
H -1.089 -0.391 3.965
H -0.183 -1.695 2.077
B 2.510 1.313 -1.421
F 2.552 2.410 -0.652
F 2.197 1.525 -2.727
F 3.520 0.424 -1.229

Saddle point (Å), 64.6 kcal/mol above the start
C 0.790 -0.565 -1.310
C 1.746 -1.333 -2.167
O 0.753 0.720 -1.355
C -0.010 -1.240 -0.409
C -0.873 -0.554 0.616
C -1.141 0.863 0.579
C -1.612 1.517 1.704
C -1.827 0.823 2.886
C -1.607 -0.566 2.954
C -1.138 -1.243 1.863
H 2.764 -1.118 -1.844
H 1.659 -0.992 -3.197
H 1.552 -2.400 -2.103
H -0.021 -2.318 -0.391
H -1.661 -0.918 -0.145
H -0.994 1.390 -0.348
H -1.808 2.578 1.651
H -2.181 1.350 3.762
H -1.786 -1.093 3.879
H -0.941 -2.305 1.915
B 1.826 1.628 -2.033
F 1.440 2.888 -1.673
F 1.758 1.406 -3.386
F 3.043 1.265 -1.506

Product (Å), 20.6 kcal/mol from the start
C 0.926 -0.522 -1.239
C 1.785 -1.304 -2.176
O 0.700 0.701 -1.421
C 0.353 -1.173 -0.103
C -0.430 -0.575 0.851
C -0.807 0.878 0.831
C -1.644 1.347 1.970
C -2.060 0.528 2.946
C -1.691 -0.870 2.919
C -0.922 -1.389 1.932
H 2.798 -0.905 -2.131
H 1.435 -1.156 -3.195
H 1.786 -2.357 -1.918
H 0.565 -2.228 0.002
H -1.312 1.101 -0.115
H 0.099 1.488 0.757
H -1.913 2.395 1.975
H -2.669 0.894 3.759
H -2.041 -1.517 3.711
H -0.660 -2.437 1.937
B 1.268 1.581 -2.644
F 0.796 2.819 -2.365
F 0.736 1.018 -3.770
F 2.628 1.470 -2.572

Changing bonds at start, saddle and product (Å; atoms numbered as listed): C4–H15 1.10, 1.70, 2.82; C6–H15 2.73, 1.99, 1.10